Calculated reactions, lowest barriers found (gas phase, no zero-point energy; reactants and products apart; closed-shell steps only)

Reactant: NC(CCO)C(=O)O
Product: NC1CCOC1(O)O
Reaction energy: 7.3 ± 0.6 kcal/mol
Barrier: 42.8 ± 0.6 kcal/mol

Reactant: NC(CCO)C(=O)O
Product: NC1CCOC1=O.O
Reaction energy: 7.9 ± 0.6 kcal/mol
Barrier: 50.2 ± 0.6 kcal/mol

Reactant: NC(CCO)C(=O)O
Product: NC(CC=O)C(O)O
Reaction energy: 16.4 ± 0.6 kcal/mol
Barrier: 57.1 ± 0.6 kcal/mol

Reactant: NC(CCO)C(=O)O
Product: C=CC(N)C(=O)O.O
Reaction energy: 16.6 ± 0.6 kcal/mol
Barrier: 71.7 ± 0.6 kcal/mol

Reactant: NC(CCO)C(=O)O
Product: N=CCCO.O.[C-]#[O+]
Reaction energy: 33.1 ± 0.6 kcal/mol
Barrier: 78.6 ± 0.6 kcal/mol

Reactant: NC(CCO)C(=O)O
Product: NC(CCO)=C(O)O
Reaction energy: 24.0 ± 0.6 kcal/mol
Barrier: 82.3 ± 0.6 kcal/mol

Reactant: NC(CCO)C(=O)O
Product: NCCCO.O=C=O
Reaction energy: -3.0 ± 0.6 kcal/mol
Barrier: 83.3 ± 0.6 kcal/mol

Reactant: NC(CCO)C(=O)O
Product: C=O.CC(N)C(=O)O
Reaction energy: 21.1 ± 0.6 kcal/mol
Barrier: 97.6 ± 0.6 kcal/mol

* * *

Reactant: CC1=CC(=O)C=CC1=O.NN
Product: CC1=CC(=O)C=CC1(O)NN
Reaction energy: -8.8 ± 0.8 kcal/mol
Barrier: 33.2 ± 0.8 kcal/mol

Reactant: CC1=CC(=O)C=CC1=O.NN
Product: C=C1C=C([O-])C=CC1(O)[NH2+]N
Reaction energy: 32.7 ± 0.8 kcal/mol
Barrier: 55.1 ± 0.8 kcal/mol

Reactant: CC1=CC(=O)C=CC1=O.NN
Product: C=CC(=O)/C=C(/C)C(=O)NN
Reaction energy: -9.4 ± 0.8 kcal/mol
Barrier: 67.9 ± 0.8 kcal/mol

Reactant: CC1=CC(=O)C=CC1=O.NN
Product: C=CC(=O)/C(C)=C\C(=O)NN
Reaction energy: -7.9 ± 0.8 kcal/mol
Barrier: 68.4 ± 0.8 kcal/mol

* * *

Reactant: CN(C)C(Nc1ccc(F)cc1)C(=O)O
Product: CN(C)/C=N\c1ccc(F)cc1.O=CO
Reaction energy: 16.6 ± 1.1 kcal/mol
Barrier: 101.1 ± 2.3 kcal/mol